Computed reactant, transition state and product (gas phase, electronic energies; from a machine-learned potential, ±0.6 kcal/mol)

CC(C)OC=C=NO → C=CC.O=C/C=N/O (loss of propene)

17
reactant, positions in Å
C 2.40 -0.70 -0.30
C 1.06 -0.57 0.38
C 0.97 0.65 1.27
O 0.09 -0.48 -0.68
C -1.19 -0.66 -0.25
C -2.20 -0.02 -0.80
N -3.18 0.37 -1.46
O -3.72 1.59 -0.97
H 2.43 -1.60 -0.92
H 2.58 0.17 -0.93
H 3.19 -0.77 0.44
H 0.84 -1.47 0.96
H -0.01 0.74 1.73
H 1.71 0.58 2.07
H 1.17 1.55 0.69
H -1.36 -1.36 0.56
H -4.45 1.73 -1.58

17
transition state, 42 kcal/mol above the reactant
C 2.16 -0.55 0.73
C 0.83 -1.15 0.41
C -0.35 -0.69 1.03
O 0.81 -0.38 -1.47
C -0.35 -0.05 -1.88
C -1.13 0.78 -1.10
N -1.65 1.93 -1.05
O -2.46 2.08 0.11
H 2.56 -1.04 1.62
H 2.06 0.51 0.93
H 2.85 -0.69 -0.09
H 0.83 -2.13 -0.03
H -0.95 0.00 0.13
H -0.23 0.04 1.82
H -1.13 -1.42 1.21
H -0.85 -0.65 -2.65
H -2.74 3.00 0.02

17
product, -13 kcal/mol relative to the reactant
C 1.86 -0.63 1.22
C 0.59 -1.39 1.35
C -0.48 -0.98 2.02
O 1.12 -0.47 -2.30
C 0.18 0.26 -2.51
C -0.67 0.79 -1.43
N -1.62 1.57 -1.80
O -2.36 2.01 -0.73
H 2.70 -1.20 1.61
H 1.81 0.32 1.75
H 2.08 -0.43 0.17
H 0.55 -2.35 0.84
H -0.50 0.51 -0.40
H -0.49 -0.02 2.54
H -1.38 -1.57 2.07
H -0.10 0.58 -3.52
H -3.02 2.57 -1.14

Changing bonds at start, saddle and product (Å; atoms numbered as listed): C2–O4 1.44, 2.03, 3.80; C3–H13 1.09, 1.29, 2.84; C6–H13 3.43, 1.46, 1.09


C=C=C=C(C)C(C)O → C=CC#CC.CC=O (loss of acetaldehyde)

18
reactant, positions in Å
C 1.94 -3.06 0.04
C 1.10 -2.05 -0.01
C 0.27 -1.09 -0.07
C -0.56 -0.06 -0.09
C -1.76 -0.02 -0.99
C -0.32 1.14 0.80
C 0.08 2.36 -0.03
O 0.66 0.90 1.79
H 2.79 -3.05 0.71
H 1.80 -3.93 -0.60
H -1.69 0.81 -1.70
H -1.85 -0.94 -1.56
H -2.67 0.13 -0.40
H -1.26 1.35 1.31
H 0.27 3.19 0.65
H -0.71 2.65 -0.72
H 0.99 2.15 -0.58
H 1.13 0.09 1.57

18
transition state, 41 kcal/mol above the reactant
C 2.09 -2.56 0.48
C 1.20 -1.57 0.39
C 0.09 -1.20 -0.31
C -0.77 -0.29 -0.40
C -2.03 0.07 -1.09
C -0.18 1.01 0.82
C 0.22 2.14 -0.11
O 0.73 0.59 1.63
H 2.89 -2.51 1.21
H 2.04 -3.43 -0.16
H -1.91 0.98 -1.67
H -2.35 -0.73 -1.75
H -2.82 0.25 -0.36
H -1.19 1.09 1.26
H 0.47 3.01 0.50
H -0.56 2.43 -0.80
H 1.11 1.85 -0.66
H 1.19 -0.56 1.14

18
product, 2 kcal/mol relative to the reactant
C 1.87 -2.69 0.04
C 1.17 -1.63 0.45
C -0.02 -1.17 -0.20
C -1.03 -0.74 -0.70
C -2.25 -0.23 -1.32
C 0.11 1.63 1.42
C 0.53 2.43 0.23
O 0.88 1.11 2.20
H 2.76 -2.99 0.56
H 1.57 -3.27 -0.83
H -2.06 0.69 -1.87
H -2.68 -0.95 -2.01
H -3.00 -0.01 -0.56
H -0.98 1.54 1.58
H 0.19 3.46 0.35
H 0.04 2.03 -0.66
H 1.61 2.41 0.11
H 1.49 -1.06 1.31

Changing bonds at start, saddle and product (Å; atoms numbered as listed): C4–C6 1.51, 1.88, 3.38; O8–H18 0.96, 1.33, 2.42; C2–H18 2.66, 1.26, 1.08


C[C@]1(S)CC[C@]1(N)CO → CC(=S)CCC(N)CO

22
reactant, positions in Å
C 0.25 -0.87 -1.74
C 0.67 -0.62 -0.31
S 2.48 -0.66 -0.15
C 0.12 -1.54 0.81
C -0.07 -0.31 1.72
C 0.04 0.60 0.48
N 0.79 1.82 0.68
C -1.32 1.04 -0.05
O -2.23 -0.06 -0.10
H 0.60 -0.07 -2.39
H -0.84 -0.92 -1.81
H 0.68 -1.80 -2.10
H 2.75 0.29 -1.06
H -0.83 -1.97 0.51
H 0.78 -2.33 1.16
H -0.99 -0.25 2.29
H 0.78 -0.16 2.38
H 0.86 2.35 -0.19
H 1.73 1.60 0.96
H -1.20 1.48 -1.04
H -1.69 1.81 0.63
H -3.10 0.29 -0.29

22
transition state, 58 kcal/mol above the reactant
C 0.16 -1.15 -1.78
C 0.76 -0.88 -0.42
S 2.61 -0.87 -0.42
C 0.12 -1.50 0.82
C 0.01 -0.23 1.66
C 0.10 0.77 0.52
N 0.97 1.85 0.73
C -1.17 1.23 -0.14
O -2.14 0.20 -0.10
H 0.62 -0.51 -2.53
H -0.92 -1.01 -1.77
H 0.39 -2.18 -2.05
H 1.40 0.17 -0.34
H -0.87 -1.88 0.56
H 0.72 -2.29 1.25
H -0.89 -0.13 2.26
H 0.88 -0.11 2.31
H 1.07 2.47 -0.06
H 1.89 1.54 1.04
H -0.95 1.53 -1.17
H -1.52 2.11 0.41
H -2.97 0.57 -0.40

22
product, -3 kcal/mol relative to the reactant
C 0.41 -2.02 -1.76
C 1.15 -1.59 -0.53
S 2.76 -1.39 -0.50
C 0.29 -1.37 0.69
C 0.46 0.03 1.29
C 0.07 1.18 0.36
N 0.52 2.43 0.99
C -1.42 1.32 0.15
O -1.88 0.27 -0.69
H 1.08 -2.15 -2.61
H -0.35 -1.27 -1.99
H -0.12 -2.95 -1.56
H 0.53 1.01 -0.62
H -0.76 -1.55 0.44
H 0.59 -2.09 1.45
H -0.13 0.11 2.21
H 1.51 0.15 1.56
H 0.42 3.20 0.34
H 1.50 2.36 1.23
H -1.62 2.29 -0.31
H -1.93 1.30 1.12
H -2.81 0.41 -0.86

Bond lengths, start to saddle to product (Å; atoms in order): C2–C6 1.59, 2.01, 3.11; S3–H13 1.34, 1.60, 3.27; C6–H13 3.14, 1.67, 1.10